Easiest reactions found, calculated (gas phase, no zero-point energy; reactants and products apart; closed-shell steps only)

{
  "reactant": "CCCOC1=C(C)N1",
  "reactions_kcal_mol": [
    {
      "product": "CCCO[C]C(C)=N",
      "barrier": 15.2,
      "reaction_energy": -7.2,
      "error": 0.6,
      "type": "ring opening"
    },
    {
      "product": "CC1=NC1=O.CCC",
      "barrier": 43.8,
      "reaction_energy": -33.2,
      "error": 2.1
    }
  ]
}

{
  "reactant": "CON(C)[C@@H](C)[C@@H](Br)CS",
  "reactions_kcal_mol": [
    {
      "product": "C/N=C(\\C)C(Br)CS.CO",
      "barrier": 49.3,
      "reaction_energy": -20.4,
      "error": 0.7,
      "type": "loss of methanol"
    },
    {
      "product": "Br.CON(C)/C(C)=C/CS",
      "barrier": 51.9,
      "reaction_energy": 18.5,
      "error": 0.7,
      "type": "loss of hydrogen bromide"
    },
    {
      "product": "Br.CON(C)C(C)/C=C/S",
      "barrier": 61.0,
      "reaction_energy": 19.6,
      "error": 0.7,
      "type": "loss of hydrogen bromide"
    },
    {
      "product": "C=C(Br)C(C)N(C)OC.S",
      "barrier": 84.4,
      "reaction_energy": 21.4,
      "error": 0.7,
      "type": "loss of hydrogen sulfide"
    }
  ]
}

{
  "reactant": "C[C@@H]1C[C@@H](CN)N1",
  "reactions_kcal_mol": [
    {
      "product": "C=CCN.CC=N",
      "barrier": 58.8,
      "reaction_energy": 13.7,
      "error": 2.1,
      "type": "retro-[2+2] cycloaddition"
    },
    {
      "product": "C.NCC1CC=N1",
      "barrier": 88.4,
      "reaction_energy": 17.3,
      "error": 2.1,
      "type": "loss of methane"
    }
  ]
}

{
  "reactant": "N#CC1=C(O)CNS1",
  "reactions_kcal_mol": [
    {
      "product": "N=C=C1SNCC1=O",
      "barrier": 40.7,
      "reaction_energy": 13.0,
      "error": 0.6,
      "type": "[1,5] hydrogen shift"
    },
    {
      "product": "N#C[C-]1[S+]=NCC1O",
      "barrier": 63.1,
      "reaction_energy": 18.5,
      "error": 0.6,
      "type": "hydrogen shift"
    },
    {
      "product": "N#C/C=C(\\O)CN=S",
      "barrier": 80.6,
      "reaction_energy": 23.3,
      "error": 2.1
    },
    {
      "product": "N#CC(=S)C(=O)CN",
      "barrier": 82.0,
      "reaction_energy": 3.1,
      "error": 0.6
    },
    {
      "product": "CNSC(=C=O)C#N",
      "barrier": 89.8,
      "reaction_energy": 8.8,
      "error": 0.6
    }
  ]
}

{
  "reactant": "O=C=C=NC1(Br)CC1=O",
  "reactions_kcal_mol": [
    {
      "product": "O=C=C1N=C(Br)CC1=O",
      "barrier": 12.6,
      "reaction_energy": -74.4,
      "error": 0.6,
      "type": "[1,3] shift of a group"
    },
    {
      "product": "C=C([O-])C(Br)=[N+]=C=C=O",
      "barrier": 25.1,
      "reaction_energy": 4.4,
      "error": 2.1,
      "type": "ring opening"
    }
  ]
}

{
  "reactant": "C=CC(O)(F)S.CN1[C@@H](O)[C@@H]1O",
  "reactions_kcal_mol": [
    {
      "product": "CN1[C@@H](O)[C@@H]1OCC[C@](O)(F)S",
      "barrier": 53.6,
      "reaction_energy": -16.8,
      "error": 0.8,
      "type": "addition"
    }
  ]
}